Isomers by computed energy, kcal/mol (gas phase, no zero-point energy; best shapes found; from a machine-learned potential, ±0.5 kcal/mol)

C=CCC1=NCS1  0.0
C=CCC(=S)N=C  2.0
C=C/C=C1/NCS1  4.8
C[C@H]1C[C@@]12N=CS2  9.4